[3+2] cycloaddition: 15 computed examples (gas phase, no zero-point energy; relative to separate molecules; machine-learned potential)

barrier, reaction energy in kJ/mol
C=C/C=C/C1CC1.O=[N+]([O-])O | ON1OCC(/C=C/C2CC2)O1 | 128 ± 3 | -19 ± 3
C=C/C=C\C=C.C=[N+](C)[O-] | C=C[C@@H]1CN(C)O[C@@H]1C=C | 69 ± 3 | -92 ± 3
C=CC=C.O=[N+]([O-])O | C=CC1CON(O)O1 | 124 ± 2 | -24 ± 2
C=C/C=C/P(C)C.C=[N+](C)[O-] | CN1CCC(/C=C/P(C)C)O1 | 48 ± 3 | -118 ± 3
C=C/C=C/CC=C.C=[N+](C)[O-] | C=CC/C=C/C1CCN(C)O1 | 59 ± 3 | -114 ± 3
C=C/C=C/CC(=O)O.O=[O+][O-] | O=C(O)C/C=C/C1COOO1 | 16 ± 2 | -219 ± 2
C=C/C=C\C#N.O=[O+][O-] | C=C/C=C\C1=NOOO1 | 90 ± 3 | -76 ± 3
C=C/C=C/C.C=[N+](C)[O-] | C=C[C@@H]1CN(C)O[C@H]1C | 67 ± 3 | -118 ± 3
C=C/C=C/c1ccc(N)cc1.[N-]=[N+]=N | C=C/C=C/[C@@]12C=CC(N)=C[C@@H]1N=NN2 | 169 ± 4 | 44 ± 4
C#[N+][O-].C=C/C=C/C | C/C=C/C1C=NOC1 | 71 ± 3 | -169 ± 2
C=C(C)C(F)(F)F.O=[O+][O-] | CC1(C(F)(F)F)COOO1 | 22 ± 3 | -229 ± 3
C=C(C)CF.O=[O+][O-] | CC1(CF)COOO1 | 16 ± 3 | -242 ± 4
C=C/C=C/P(C)C.C=[N+](C)[O-] | C=C[C@@H]1ON(C)C[C@H]1P(C)C | 52 ± 3 | -112 ± 3
C=C/C=C\C1CC1.C=[N+]=[N-] | C=C[C@@H]1CN=N[C@@H]1C1CC1 | 69 ± 3 | -144 ± 3
C=C/C=C/N.C=[N+]=[N-] | C=C[C@@H]1N=NC[C@H]1N | 82 ± 2 | -115 ± 2